Easiest reactions found, calculated (gas phase, electronic energies; relative to separate molecules; products apart, ions in contact; closed-shell steps only; from a machine-learned potential)

reaction, barrier, reaction energy (kcal/mol)
COc1ccc(C2COOO2)cc1>>C=O.COc1ccc(/C=[O+]\[O-])cc1,18.6 ± 0.5,-2.6 ± 0.5
COc1ccc(C2COOO2)cc1>>C=O.c1ccc(C2COOO2)cc1,108.3 ± 0.6,+13.4 ± 0.5
CC(=O)/C=C(\[O-])CCc1ccccc1>>CC(=O)C/C([O-])=C/Cc1ccccc1,70.1 ± 0.6,+13.2 ± 0.6
CC(=O)/C=C(\[O-])CCc1ccccc1>>CC(=O)C1CC1=O.[CH2-]c1ccccc1,92.6 ± 0.7,+72.1 ± 0.6
NCC(N)CON>>N.NCC(N)C=O,62.3 ± 2.1,-33.2 ± 0.5
NCC(N)CON>>N.N/C=C\CON,75.8 ± 0.5,+11.9 ± 0.5
NCC(N)CON>>C=N.NCCON,104.6 ± 0.5,+24.7 ± 0.5
C=CC(O)CCl.N=C/C(Br)=C/S>>O[C@H](CCl)[C@@H]1C[C@H](S)C(Br)=CN1,25.8 ± 0.8,-37.7 ± 0.8
C=CC(O)CCl.N=C/C(Br)=C/S>>C[C@H]([C@@H](O)CCl)[C@@](Br)(C=N)C=S,29.2 ± 0.8,-18.7 ± 0.8
C=CC(O)CCl.N=C/C(Br)=C/S>>N=C[C@](Br)(C=S)CC[C@@H](O)CCl,30.3 ± 0.8,-19.1 ± 0.8
C=CC(O)CCl.N=C/C(Br)=C/S>>N=C[C@](Br)(C=S)CC[C@H](O)CCl,30.9 ± 0.8,-22.1 ± 0.8
C=NOC#CC.O=c1occoc1=O>>C=NOC1=C(C)C(C=O)OC(=O)C1=O,31.4 ± 1.1,-55.0 ± 1.0
C=C(NC)C(C)O>>CN[C@]1(C)O[C@H]1C,47.8 ± 0.5,+10.6 ± 0.5
C=C(NC)C(C)O>>C/N=C(/C)C(C)O,67.8 ± 0.5,+1.1 ± 0.5
C=C(NC)C(C)O>>C=CC(=C)NC.O,68.3 ± 0.5,+13.5 ± 0.5
C=C(NC)C(C)O>>CN[C@]1(O)C[C@@H]1C,81.4 ± 2.1,+10.9 ± 0.5
C=C(NC)C(C)O>>C=CNC.CC=O,91.0 ± 0.5,+17.6 ± 0.5
C=C(NC)C(C)O>>C=C(NC)C(C)=O.[H][H],92.1 ± 0.5,+18.5 ± 0.5
C=CO[C@](S)(OC)[C@H](C)N>>CC=O.COC(=S)C(C)N,34.4 ± 0.7,-6.6 ± 0.7
C=CO[C@](S)(OC)[C@H](C)N>>C=CO.COC(=S)C(C)N,37.8 ± 0.7,+2.7 ± 0.7
C=CO[C@](S)(OC)[C@H](C)N>>C=COC(=S)C(C)N.CO,44.0 ± 0.7,+10.7 ± 0.7
C=CO[C@](S)(OC)[C@H](C)N>>CO[C@@]1(S)O[C@H](C)N[C@H]1C,54.4 ± 0.7,-18.7 ± 0.7
C=CO[C@](S)(OC)[C@H](C)N>>C=COC(=S)OC.CCN,78.7 ± 0.7,+7.6 ± 0.7
C=C1CC=CP1.C=CCC>>CCC(C)CC1=PC=CC1,23.0 ± 0.7,-33.6 ± 0.7
C=C1CC=CP1.C=CCC>>C=C1CC(CCCC)C=P1,24.3 ± 0.7,-28.4 ± 0.7
C=C1CC=CP1.C=CCC>>CCCCCC1=PC=CC1,25.6 ± 0.7,-32.1 ± 0.7
C=C1CC=CP1.C=CCC>>CCC(C)Cc1ccc[pH]1,29.5 ± 0.8,-34.2 ± 0.7
C=C1CC=CP1.C=CCC>>C=C1C=C[C@H]([C@H](C)CC)P1,34.8 ± 0.7,-29.9 ± 0.7
C=C1CC=CP1.C=CCC>>C=C1PC=C[C@H]1[C@H](C)CC,67.4 ± 0.7,-25.6 ± 0.7
C=C1CC=CP1.C=CCC>>C=C[C@H](C)[C@H]1CPC(=C)C1,79.8 ± 0.7,-22.7 ± 0.7